Partners for O=Cc1ccco1: lowest computed barriers found (gas phase, electronic energies; relative to separate molecules; closed-shell steps only; machine-learned potential)

- isoprene → C=C(C)[C@@H]1C[C@@H]2C=C[C@@]1(C=O)O2 (barrier 95 ± 2 kJ/mol, reaction energy -22 ± 2 kJ/mol)
- 1,3-butadiene → O=C[C@@]12CC=CC[C@@H]1C=CO2 (barrier 113 ± 2 kJ/mol, reaction energy -93 ± 2 kJ/mol)
- hydrazine → NNC(O)c1ccco1 (barrier 122 ± 3 kJ/mol, reaction energy -54 ± 3 kJ/mol)
- ethanol → CCOC(O)c1ccco1 (barrier 139 ± 2 kJ/mol, reaction energy -43 ± 2 kJ/mol)
- hydroxylamine → ONC(O)c1ccco1 (barrier 140 ± 3 kJ/mol, reaction energy -48 ± 3 kJ/mol)
- phenol → O=C[C@@]12C=C[C@@H](O1)[C@H]1C=CC=C[C@]12O (barrier 177 ± 3 kJ/mol, reaction energy 108 ± 2 kJ/mol)
- trimethylamine → CN(C)CC(O)c1ccco1 (barrier 371 ± 9 kJ/mol, reaction energy -61 ± 3 kJ/mol)